Isomers, calculated energies in kJ/mol (gas phase, no zero-point energy; best shapes found; from a machine-learned potential)

isomer,energy
CC(C)(N)C(=O)CCN,0
CC(C)(N)/C(O)=C/CN,31 ± 3
CC1(C)NC1(O)CCN,83 ± 3

isomer,energy
CC/C(C(=O)O)=C(/C)F,0
CC/C(C(=O)F)=C(/C)O,5 ± 3
CCC(=C=O)C(C)(O)F,75 ± 3

isomer,energy
C/C=C(\O)CCC(=O)F,0
C=C1[C@H](O)CC[C@]1(O)F,42 ± 3
C[C@@]1(O)C(F)=CC[C@H]1O,63 ± 3
C[C@@]12O[C@]1(F)CC[C@H]2O,80 ± 3
CC(=O)[C@]1(F)CC[C@H]1O,81 ± 3
C[C@@]1(O)[C@@H]2CC[C@@]1(F)O2,102 ± 3
CC[C@@]1(F)O[C@@]1(C)C=O,106 ± 3

isomer,energy
CC(=S)C1(C)CSSN1C,0
C=NSSC/C(C)=C(/C)S,19 ± 3
C=C(CSSNC)C(C)=S,24 ± 3
C=C(S)C1(C)CSSN1C,26 ± 3
CC(=S)C1(C)CS(=S)N1C,69 ± 3
CC(=S)C(C)(C=S)N(C)S,98 ± 3

isomer,energy
C=CC(F)(Cl)N=C=CC=S,0
C=C1[C@@H](S)C=C=N[C@@]1(F)Cl,67 ± 3
C=C1[C-](F)[N+]#C[C@H](Cl)[C@@H]1S,118 ± 3
C=C1[C@@H]([S-])CC#[N+][C@@]1(F)Cl,127 ± 9

isomer,energy
Nc1n[nH]cc1O,0
Nc1[nH]ncc1O,12 ± 2
NC1N=NC=C1O,105 ± 2
NC1=[NH+]N=CC1[O-],190 ± 2
[NH-]C1=C(O)C=N[NH2+]1,193 ± 2

isomer,energy
CC/C=C(\C#N)C(C)(N)CC,0
CC/C=C1\C(=N)CCC1(C)N,1 ± 3
C/C=C/C(=C=N)C(C)(N)CC,111 ± 3

isomer,energy
C=C/C(Cl)=C/CC,0
C=C/C(Cl)=C\CC,7 ± 2
CCC1CC=C1Cl,38 ± 2

isomer,energy
O=C1CC(=O)C1=O,0
C=C1OOC1=C=O,380 ± 1
O=C1CC2=C1OO2,517 ± 1

isomer,energy
CC1=C(Br)CN=NC1,0
C[C@@]12CN1N=C[C@H]2Br,32 ± 2
CC1=C(Br)CN=[NH+][CH-]1,33 ± 2
C[C@@H]1C=NN2C[C@@]12Br,46 ± 2
C=C1CNN2CC12Br,91 ± 2